[4+2] cycloaddition, calculated (gas phase, electronic energies; relative to separate molecules; closed-shell steps only; ±0.8 kcal/mol)

barrier in kcal/mol
C=CC(=S)ON.CC(F)C1C=C1>>C[C@@H](F)[C@@H]1[C@@H]2CC=C(ON)S[C@@H]21  12.9
C/C=C/C(=N)S.N=CC(=N)N=O>>C[C@@H]1C=C(S)N[C@@H](C(=N)N=O)N1  17.9
C#CC=S.C=CC(N)CO>>N[C@@H](CO)[C@@H]1CC=C=CS1  20.8
C=NC1=CC1C.CC(N)C#CBr>>C[C@@H](N)C1=C(Br)[C@@H]2C(=NC1)[C@@H]2C  21.5
C=C(C#N)CS.N=NC12N=S1N2>>N#CC1(CS)CN2[S+]3NC23[N-]N1  21.8
C#CC=S.C=CC(N)CO>>N[C@@H](CO)[C@H]1CC=C=CS1  22.1
C#C/C(F)=C\C.C=C=C/C=C/N>>C#C[C@@]1(F)C(=C)C=C[C@H](N)[C@H]1C  22.2
CC#CC1C=C1.CC1=CC(=N)O1>>CC#C[C@@H]1[C@@H]2NC3=C[C@@](C)(O3)[C@H]12  36.1
Cc1[nH]cnc1Br.N#CC(=S)SN>>C[C@@]12N=C=C(SN)S[C@]1(Br)N=CN2  41.8
C=C1CC1Cl.O=C1C=COC1>>Cl[C@@H]1C[C@]12C[C@H]1C=C(CO1)O2  56.4
C=C1CC1Cl.O=C1C=COC1>>Cl[C@@H]1C[C@]12COC1=C[C@@H]2OC1  56.7
C=C1CC1Cl.O=C1C=COC1>>Cl[C@@H]1C[C@@]12C[C@@H]1C=C(CO1)O2  60.0